Calculated barriers (gas phase, no zero-point energy; closed-shell steps only; from a machine-learned potential, ±0.7 kcal/mol)

**N=CCC(=O)C#CB(N)O**
→ C=CNC(=C=C=O)B(N)O: activation energy 38.4 kcal/mol  ([3,3] sigmatropic shift)
→ N/C=C\C(=O)C#CB(N)O: activation energy 55.6 kcal/mol  ([1,3] hydrogen shift)
→ C=C=N.NB(O)C=C=C=O: activation energy 67.1 kcal/mol
→ C=C=N.NB(O)C#CC=O: activation energy 86.3 kcal/mol

**C=C1C[C@@H](CC)[C@H](C)[C@@H]1C**
→ C=C(C)[C@@H](C)[C@@H](C)/C=C/C: activation energy 67.1 kcal/mol